Calculated barriers (gas phase, electronic energies; closed-shell steps only)

Reactions of CP1[C@H](S)N2C[C@H]21
1. CP1C([S-])[NH+]2CC21; Ea = 29.5 ± 0.5 kcal/mol
2. C/P=C/C/N=C/S; Ea = 44.6 ± 2.1 kcal/mol

---

Reactions of CCN1C=C(CN)C1
1. C=C(/C=N/CC)CN; Ea = 29.2 ± 0.6 kcal/mol
2. C=C.NCC1C=NC1; Ea = 55.2 ± 0.6 kcal/mol
3. C=C.NCC1=CNC1; Ea = 72.9 ± 0.6 kcal/mol

---

Reactions of CC=C=C(C)CCN
1. C=C(C)/C=C/C.C=N; Ea = 47.0 ± 0.6 kcal/mol
2. C=C(C)/C=C\C.C=N; Ea = 49.2 ± 0.6 kcal/mol
3. CC1=CC(C)NCC1; Ea = 71.8 ± 0.6 kcal/mol
4. C=N.CC=C=C(C)C; Ea = 105.3 ± 0.6 kcal/mol

---

Reactions of CCSCC(=O)SC
1. C=C(O)SC.CC=S; Ea = 53.6 ± 0.6 kcal/mol
2. CCSCC(=S)OC; Ea = 64.6 ± 0.6 kcal/mol
3. CCS/C=C(/O)SC; Ea = 67.3 ± 0.6 kcal/mol
4. CCS/C=C(\O)SC; Ea = 69.3 ± 0.6 kcal/mol
5. CS.O=C1CCSC1; Ea = 75.2 ± 0.6 kcal/mol
6. C=C.CSC(=O)CS; Ea = 79.0 ± 0.6 kcal/mol
7. CS[C@]1(O)CS[C@H]1C; Ea = 90.2 ± 0.6 kcal/mol
8. C=S.CCSCC=O; Ea = 121.2 ± 0.6 kcal/mol

---

Reactions of CC[C@H](F)[C@@](F)(Cl)CS
1. CCC(F)/C(F)=C/S.Cl; Ea = 63.3 ± 0.6 kcal/mol
2. CC/C(F)=C(/F)CS.Cl; Ea = 64.8 ± 0.6 kcal/mol
3. CC/C(F)=C(\Cl)CS.F; Ea = 68.8 ± 0.6 kcal/mol
4. C/C=C\C(F)(Cl)CS.F; Ea = 70.5 ± 0.6 kcal/mol
5. CCC(F)/C(Cl)=C/S.F; Ea = 71.0 ± 0.6 kcal/mol
6. CC[C@](F)(CS)[C@H](F)Cl; Ea = 86.5 ± 0.6 kcal/mol
7. CC[C@H](F)C[C@](F)(S)Cl; Ea = 104.2 ± 2.1 kcal/mol

---

Reactions of CCNS/C(CC)=N/C
1. CC=N.CCC(=S)NC; Ea = 46.0 ± 0.6 kcal/mol
2. C.C=NS/C(CC)=N/C; Ea = 108.9 ± 0.6 kcal/mol